[1,3] shift of a group: 7 computed examples (electronic energies, gas phase; closed-shell steps only; machine-learned potential)

(reaction energy, barrier; eV)
CON(C)/C(=C/O)P(N)SC → C/N=C(\C(O)OC)P(N)SC: -1.59 ± 0.03, 1.65 ± 0.09
C/C=C(/F)N=C=S → CC=C=NC(F)=S: +1.04 ± 0.02, 2.71 ± 0.02
C=C=C(OC#N)C(C)N → C=C(C#N)C(=O)C(C)N: -1.97 ± 0.03, 1.97 ± 0.09
CS/C(C)=N/C(C)=O → CC(=O)N(C)C(C)=S: -0.01 ± 0.02, 2.68 ± 0.02
CSC(C)=C=C1CO1 → CC(=S)/C(C)=C1\CO1: -1.05 ± 0.03, 2.98 ± 0.02
C/C=C(\OC)[C@H](O)[C@H](C)O → CC(C)C(=O)[C@H](O)[C@H](C)O: -1.17 ± 0.02, 3.13 ± 0.02
NC1=C2OCC(CS2)C1 → N[C@@]12C[C@@H](CSC1=O)C2: -1.85 ± 0.03, 1.59 ± 0.03